Isomers, calculated energies in kcal/mol (gas phase, electronic energies; best shapes found; from a machine-learned potential, ±0.6 kcal/mol)

| isomer | energy |
|---|---|
| COC1=NCOC(=O)/C1=C/Br | 0.0 |
| COC1=NCOC(=O)C=C1Br | 2.6 |
| COC(=N/C=O)/C(C=O)=C\Br | 14.1 |

| isomer | energy |
|---|---|
| CC1=CCC(=S)O1 | 0.0 |
| CC(=O)/C=C\C=S | 12.0 |
| CC(=O)CC=C=S | 15.4 |
| C=C1O[C@]2(S)C[C@H]12 | 48.1 |

| isomer | energy |
|---|---|
| CC1CC/C(=N/N)C1 | 0.0 |
| C=C(C/C=C/C)NN | 24.3 |
| C[C@H]1C[C@]2(NN)C[C@H]12 | 41.1 |

| isomer | energy |
|---|---|
| CC[C@H]1SC[C@H]1OC | 0.0 |
| CC/C=C(/CS)OC | 3.3 |
| C/C=C/C(CS)OC | 3.5 |

| isomer | energy |
|---|---|
| C=C(CC(N)S)C(N)=O | 0.0 |
| C=C[C@]1(N)OC[C@H](N)S1 | 21.6 |
| C=CC(=N)OCC(N)S | 25.0 |
| C=C=C(N)OCC(N)S | 51.8 |
| C=C=C(N)OCC([NH3+])[S-] | 69.5 |

| isomer | energy |
|---|---|
| CN1BCCC1=C=O | 0.0 |
| C=NC1=C(O)BCC1 | 17.3 |
| C/N=C1/CCBC1=O | 32.4 |
| C/[NH+]=C1/CC=[BH-]C1=O | 40.2 |
| BC(=O)/C(C=C)=N\C | 50.9 |
| BCCC(=C=O)N=C | 52.4 |

| isomer | energy |
|---|---|
| C=C=CCSC=N | 0.0 |
| C#C[C@H]1CS[C@H]1N | 1.7 |
| C#CC(C=N)CS | 4.4 |

| isomer | energy |
|---|---|
| NS/C(Br)=C1\C(=S)CN1SN | 0.0 |
| NSC1=C(C(=S)Br)N(SN)C1 | 0.4 |
| N=[S+]N1CC([S-])=C1C(Br)SN | 19.2 |
| NSN1CC2([S-])[NH2+]SC(Br)=C12 | 31.5 |

| isomer | energy |
|---|---|
| C=NC[C@@H](N)[C@H](C)NC | 0.0 |
| C=N[C@@H](C)[C@H](N)CNC | 0.6 |
| C[C@H]1[C@H](N)CN(C)N1C | 9.8 |
| CC(C=N)N(C)N(C)C | 26.2 |

| isomer | energy |
|---|---|
| O[C]C1CN1[SiH2]F | 0.0 |
| O[C@]1(F)[SiH2]N2C[C@H]21 | 12.2 |
| O/C(F)=C\CN=[SiH2] | 14.5 |
| O/C(F)=C/CN=[SiH2] | 20.4 |